[R]C=CS (loss of hydrogen sulfide): calculated barriers against R (gas phase, no zero-point energy; closed-shell steps only; lowest routes found; from a machine-learned potential)

R = tert-butyl: CC(C)(C)/C=C/S → C#CC(C)(C)C.S

barrier, kcal/mol
N#CC/C=C/S → C#CCC#N.S: 91.9 ± 0.5
CC/C=C/S → C#CCC.S: 86.4 ± 0.4
FC(F)/C=C/S → C#CC(F)F.S: 92.6 ± 0.4
CC(C)(C)/C=C/S → C#CC(C)(C)C.S: 87.7 ± 0.6
C=CS → C#C.S: 88.5 ± 0.2